Calculated relative energies of isomers, kcal/mol (electronic energies, gas phase; best shapes found; ±0.6 kcal/mol)

CC1(C)S[C@H](N)O[C@@H]1O  0.0
CC1(C)SCNOC1O  38.6
CC(C)SCNOC=O  39.0
CC(C)(O)C1ONCS1  42.4
C=NOC(O)C(C)(C)S  44.1
CC(C)(C=O)SCNO  46.7
C=C(C)C(O)ONCS  57.8

---

C=NC1=N[SiH](C)C=C=C1  0.0
C[SiH]1C=C=CN=C=NC1  10.9
C=NC1=N[C@H]1C1=C[Si@@H]1C  46.8
C/N=C1N=C/1C1=C[SiH]1C  49.8

---

NCCC1CCC1=O  0.0
NCCCCC=C=O  4.8
C=C/C(O)=C/CCN  7.2
C=C/C(O)=C\CCN  8.4
NCCC1CC=C1O  9.6

---

CCOC(=O)OCN  0.0
CCOC(=O)ONC  38.9
CCOC1(O)ON1C  64.9

---

C=C1N(C)CCCN1CO  0.0
C=CCN(C)/C(C)=N/CO  8.4
C=CCN(CO)C(=C)NC  16.4

---

N#CC(Cl)(C#N)C=N  0.0
N#CC1(Cl)C=NC1=N  12.7
N#CC1(C=N)N=C1Cl  23.9

---

C=C(C#CC)SCBr  0.0
C=C=C=C(C)SCBr  7.5
CC#C[C-](C)/[S+]=C/Br  31.3

---

CC1=C(SO)CC#C1  0.0
CC1C#CC=C1SO  3.1
CC1=CC(SO)C#C1  6.5
CC1(SO)C#CC=C1  7.8
CC1=C=C=CC1SO  14.5

---

C[C@@H]1[C@H]2N[SiH2][C@@H]1CO2  0.0
C[C@H]1C=CO[C@@H]1N[SiH3]  13.7
CC(/C=N/[SiH3])CC=O  18.1
CC(/C=C\O)/C=N/[SiH3]  23.7

---

CC(=O)N1CCCOC1  0.0
C=NCCCOC(C)=O  10.9
CC(=O)/C=N/CCCO  18.5
CC(=O)/C=N\CCCO  23.9
CC(=O)CN1CCCO1  47.1
C=C(O)CN1CCCO1  57.3